Lowest calculated barriers found (gas phase, electronic energies; products apart; closed-shell steps only)

# C=NP1CN(C(=C)S)NS1
* C=NP1C[NH+](C(=C)[S-])NS1, Ea = 144 ± 3 kJ/mol, reaction energy +83 ± 3 kJ/mol  ([1,3] hydrogen shift)
* C=NP1CN(C(C)=S)NS1, Ea = 184 ± 3 kJ/mol, reaction energy -67 ± 3 kJ/mol  ([1,3] hydrogen shift)

* * *

# CC#CNC(C(=S)Cl)=C(C)C
* CC1=C=[NH+]/C(=C(\[S-])Cl)C1(C)C, Ea = 170 ± 9 kJ/mol, reaction energy +33 ± 3 kJ/mol  (ring closure (ring of 5))

* * *

# ClC1(SBr)[BH2-][S+]=C1
* BrSC1=CSB1.Cl, Ea = 191 ± 9 kJ/mol, reaction energy 0 ± 2 kJ/mol  (loss of hydrogen chloride)

* * *

# CC(=C=C=C=O)C#CC(C)C
* C=C(C#CC(C)C)C=C=C=O, Ea = 276 ± 2 kJ/mol, reaction energy -28 ± 2 kJ/mol  ([1,3] hydrogen shift)